Isomers by computed energy, kJ/mol (electronic energies, gas phase; best shapes found; machine-learned potential, ±3 kJ/mol)

| isomer | energy |
|---|---|
| CC1(OC=C=S)NC(=O)O1 | 0 |
| C/C(=N/OC=O)OC=C=S | 180 |
| C[C@]1(OC=C=S)O[C@H]2ON21 | 337 |